Calculated reactions (gas phase, no zero-point energy; relative to the pair in contact; ±0.03 eV)

CC(/C=C/[CH2:1][Cl:2])=[CH2:3].[O-]N=[O:4] → C/C(=C\C=[CH2:1])[CH2:3][O:4]N=O.[Cl-:2] (exchange): broken C1–Cl2; formed C3–O4; activation energy 0.77 eV

C=C[CH2:1][Cl:2].[O-]N=[O:3] → C=C[CH2:1][O:3]N=O.[Cl-:2] (substitution at carbon): broken C1–Cl2; formed C1–O3; activation energy 0.60 eV

C=[CH:1][CH2:2][Cl:3].[O-]N=[O:4] → C=[C:1]=[CH2:2].O=N[OH:4].[Cl-:3] (loss of chloride): broken C1–H5, C2–Cl3; formed H5–O4; activation energy 1.95 eV

COC(=O)/C=C\[CH2:1]Cl.[O-]N=[O:2] → CO/C([O-])=C/C=[CH:1]/Cl.O=N[OH:2] (hydrogen transfer between molecules): broken C1–H3; formed H3–O2; activation energy 0.61 eV

COC(=O)/[CH:1]=C\[CH2:2][Cl:3].[O-]N=[O:4] → COC(=O)[CH:1](C=[CH2:2])[O:4]N=O.[Cl-:3] (exchange): broken C2–Cl3; formed C1–O4; activation energy 0.87 eV